[R]C(=C)C with hydroxyborane (addition): computed barriers against R (gas phase, no zero-point energy; relative to separate molecules; lowest routes found; ±0.6 kcal/mol)

R = dimethylphosphino: BO.C=C(C)P(C)C → CC(CBO)P(C)C

barrier, reaction energy (kcal/mol)
R = methyl, 10.9, -31.1
R = H, 12.1, -33.1
R = dimethylphosphino, 13.7, -32.5
R = fluoro, 14.0, -34.6
R = methylsulfinyl, 15.3, -33.5
R = methoxycarbonyl, 16.2, -32.3
R = carboxy, 17.0, -33.1
R = cyanomethyl, 17.6, -32.4